Easiest reactions found, calculated (electronic energies, gas phase; reactants and products apart; closed-shell steps only; ±0.7 kcal/mol)

# C[C@]12C[C@](O)(N=C(N)O1)O2
1. CC(=O)C/C(O)=N\C(N)=O; barrier 9.3 kcal/mol, ΔE -23.6 kcal/mol


# COC1(C#CC(O)[SiH2]Br)CC1
1. COC1(/C=C(\C=[OH+])[SiH-]Br)CC1; barrier 50.8 kcal/mol, ΔE 13.2 kcal/mol
2. C=O.OC(C=C=C1CC1)[SiH2]Br; barrier 53.5 kcal/mol, ΔE 18.8 kcal/mol
3. CCC(=C=C=C(O)[SiH2]Br)OC; barrier 65.6 kcal/mol, ΔE -12.5 kcal/mol
4. CO.OC(=C=C=C1CC1)[SiH2]Br; barrier 67.7 kcal/mol, ΔE 26.4 kcal/mol
5. COC1(C=C=CO[SiH2]Br)CC1; barrier 72.7 kcal/mol, ΔE -26.1 kcal/mol
6. COC1(/C=C2/OC2[SiH2]Br)CC1; barrier 80.1 kcal/mol, ΔE 4.1 kcal/mol
7. C#CC1(OC)CC1.O=C[SiH2]Br; barrier 80.2 kcal/mol, ΔE 23.6 kcal/mol


# C=C=NC1OOCC1=C
1. N#CCCC1=COOC1; barrier 22.9 kcal/mol, ΔE -28.8 kcal/mol


# CC(C=O)CBr.OCO/C=C/Br
1. C/C(=C\OC(CBr)OCO)CBr; barrier 28.9 kcal/mol, ΔE -18.2 kcal/mol
2. C/C(=C/OC(CBr)OCO)CBr; barrier 35.6 kcal/mol, ΔE -17.3 kcal/mol
3. C/C(=C\OC(Br)COCO)CBr; barrier 49.0 kcal/mol, ΔE -11.2 kcal/mol


# C=C(C)C(N)(CC)CF
1. C=C(C)C([NH3+])([CH-]F)CC; barrier 74.2 kcal/mol, ΔE 70.6 kcal/mol
2. C=C(C)/C(=C/C)CF.N; barrier 74.3 kcal/mol, ΔE 12.8 kcal/mol
3. CCC1(CF)NC1(C)C; barrier 75.4 kcal/mol, ΔE 7.6 kcal/mol
4. C#CC.CC[C-]([NH3+])CF; barrier 96.9 kcal/mol, ΔE 94.6 kcal/mol
5. C=CC.CCC(=N)CF; barrier 101.7 kcal/mol, ΔE 18.7 kcal/mol


# CN/C(O)=C1\CCC=C1C
1. C[NH2+]/C([O-])=C1\CCC=C1C; barrier 35.4 kcal/mol, ΔE 18.0 kcal/mol
2. CNC(=O)C1=C(C)CCC1; barrier 52.7 kcal/mol, ΔE -24.8 kcal/mol
3. CN=C=C1CCC=C1C.O; barrier 64.8 kcal/mol, ΔE 20.3 kcal/mol